Isomers by computed energy, kJ/mol (electronic energies, gas phase; best shapes found; from a machine-learned potential, ±1.7 kJ/mol)

CNCOC=O  0
OC1CNCO1  24
O=CCNCO  48
C=NCC(O)O  52

---

CCC(C)(C)COC(C)=O  0
C[C@H]1OCC(C)(C)[C@@H](C)O1  52
C=CC(C)(C)COC(C)O  120
C=COCC(C)(C)C(C)O  140